Addition, calculated reaction energy and barrier (electronic energies, gas phase; relative to separate molecules; closed-shell steps only; machine-learned potential)

(reaction energy, barrier; kJ/mol)
C1N[C@@H]1[C@@H]1CO1.NOC(F)C=S | NOC(F)C([S-])[NH+]1CC1C1CO1 | -17 ± 4 | 43 ± 4
N#C[C@@H]1[C@H]2NN12.N=C(O)C(N)O | N=C(NC(=O)[C@@H](N)O)[C@@H]1[C@H]2NN21 | -107 ± 4 | 52 ± 4
C=NC(=N)Cl.Fc1nsos[nH]c1=S | C=NC(N)(Cl)Sc1nsosnc1F | -41 ± 4 | 66 ± 4
FC1=CPC1.S=NCC#CS | FC1(S/N=C/C#CS)CPC1 | -198 ± 9 | 76 ± 9
CBNC1=CC1.CN1N/C1=N/F | CB(NC1=CC1)N(F)C1NN1C | -219 ± 4 | 81 ± 4
C=C(C)[NH+]1[BH2-]C1.C=CC1CC1=S | C=C[C@@H]1C[C@@H]1SC/C(C)=[N+]1\[BH2-]C1 | -142 ± 4 | 81 ± 4
FC1=CPC1.S=NCC#CS | FC1(/C(S)=C/CN=S)C=PC1 | -172 ± 9 | 82 ± 9
C#CN=C.C=C=C/C=N\C | C=[N+]=C=CC(=C)/C=C/[N-]C | -36 ± 9 | 101 ± 3
C/C(F)=C(/C)S.C=C(Cl)/C=C/C | C=C(Cl)C[C@@H](C)[C@](C)(F)C(C)=S | -98 ± 4 | 115 ± 4
C/N=C/SN.NCC1(F)C=C1 | C=N[C@@H](SN)[C@H]1C[C@@]1(F)CN | -157 ± 3 | 119 ± 3
CC1=C([SiH3])P1.OC/C=N/O | C[C@@]1([C@@H](CO)N=O)P[C@H]1[SiH3] | -73 ± 3 | 131 ± 3
C=CC(C)NS.C=NCF | CC(CCC/N=C/F)NS | -118 ± 3 | 143 ± 3
C=C(C)NO.N=CC(=O)CF | C=C(C)NOC(O)(C=N)CF | -68 ± 3 | 152 ± 3
C1=NOC[SiH2]1.CC1NCN1P | CC1NCN1PN1C[SiH2]CO1 | -89 ± 3 | 157 ± 9
CC(=N)C(C)=O.CC(=N)SN=O | CC(=O)C(C)(N)/N=C(/C)SN=O | -58 ± 4 | 161 ± 4
C/C=C(/C)CBr.[OH+]=[Si-]Cl | CCC(C)(CBr)/[O+]=[Si-]\Cl | -61 ± 3 | 166 ± 3
C/C(N)=C(\O)P.CO[SiH2]N | CO[Si@@H](N)[C@@](O)(P)[C@@H](C)N | -105 ± 3 | 168 ± 3
O=C=NC1=CN1.O=COC1CN1 | O=C(/N=C1\CN1)C(=O)OC1CN1 | -180 ± 4 | 185 ± 4
CCC1CN1O.O=C=C=C=S | CCC1CN1OC(=S)C=C=O | -78 ± 3 | 193 ± 3
C/C(Cl)=C/[SiH3].N#Cc1ccco1 | C[C@@](Cl)(C=[SiH2])[C@H]1C=C(C#N)OC1 | +58 ± 4 | 209 ± 4
C=NCCS.CCC#CCN | C=NCCS/C(=C/CN)CC | -139 ± 3 | 225 ± 3
C=C=C/C=C/C.CN(CCl)N=S | C=C(/C=C\CC)CN(CCl)N=S | -136 ± 4 | 240 ± 4
C/N=C/CC=S.CSN=C(C)C | C/N=C/CC(S)C/C(C)=N/SC | -96 ± 4 | 262 ± 4
CCc1c[nH]cn1.N[C@@H]1C[C@H]1S | CCC1=N[C@@H]([C@@H]2[C@@H](N)[C@@H]2S)NC1 | +8 ± 4 | 300 ± 4
C=NCCS.CCC#CCN | CCC#CCNN(C)CCS | +23 ± 3 | 399 ± 3